Ring closure (ring of 5), calculated (electronic energies, gas phase; closed-shell steps only)

barrier, reaction energy in kJ/mol
- C=C(C)OC#COC → COC1=[C-][O+]=C(C)C1: 145 ± 1, 22 ± 1
- N#CC[CH+]c1ccccc1 → N#CCC1[C+]2C=CC1C=C2: 328 ± 3, 301 ± 3
- O=C(P)C1=NC1=S → PC1=C2N=C2SO1: 255 ± 2, 222 ± 2
- O=C(O)[CH+]c1ccccc1 → O=C(O)C1[C+]2C=CC1C=C2: 328 ± 2, 296 ± 2
- C#CC(=O)C1CCNC1 → [CH-]=C1C(=O)C2CC[NH+]1C2: 138 ± 3, 126 ± 3
- C=C(N)C(=O)/C(C=N)=C/CC → CCC1CC(=[NH2+])C([O-])=C1C=N: 130 ± 3, -28 ± 3
- BOC(C=C)(CC)C(C)=O → C=CC1(CC)O[BH2-][O+]=C1C: 5 ± 3, -10 ± 3
- OC[CH+]c1ccccc1 → OCC1[C+]2C=CC1C=C2: 363 ± 2, 321 ± 2
- OC1=C2N=CCC2PC=C1 → OC1=C[C@H]2P[C@@H]3C[C@H]2N=C13: 325 ± 3, 270 ± 3
- ClC[CH+]c1ccccc1 → ClCC1[C+]2C=CC1C=C2: 340 ± 3, 305 ± 3
- CC(=O)[CH+]c1ccccc1 → CC(=O)C1[C+]2C=CC1C=C2: 330 ± 2, 297 ± 2
- O=C[CH+]c1ccccc1 → O=CC1[C+]2C=CC1C=C2: 314 ± 2, 299 ± 2